Isomers by computed energy, kJ/mol (gas phase, electronic energies; best shapes found; ±2 kJ/mol)

isomer,energy
CC#C[C@H]1C=C[C@@H](C(=O)O)C=C1,0
CC#C[C@@H]1[C@@H]2C=C(C(=O)O)C[C@H]12,14
CC#C[C@@H]1[C@H]2C=C(C(=O)O)C[C@@H]12,14
CC#CC1=C[C@@H]2[C@H](C1)[C@@H]2C(=O)O,17